Calculated relative energies of isomers, kcal/mol (gas phase, no zero-point energy; best shapes found; machine-learned potential, ±0.6 kcal/mol)

isomer,energy
CC(=N)C(C)NC=O,0
CC1=NOCNC1C,46
CC1=NOCNCC1,49
C[C@]12C[C@H]1NCON2,69
C=N[C@@H]1C[C@]1(C)NO,76

isomer,energy
CC1=NC(O)CC1,0
C=C(C)N(C)C=O,6
CC(C)=NCC=O,16
C=C(C)N1CC1O,38

isomer,energy
C=C(C)C(C)(F)Cl,0
C/C(F)=C(/C)CCl,1
C[C@@]1(Cl)C[C@]1(C)F,12

isomer,energy
CB1C[C@H]2BN(O2)[C@@H]1F,0
BC1CB(C)C(F)=NO1,5
CB1C(F)=N[OH+][C@H]2[BH2-][C@@H]12,33